Computed activation energies (gas phase, no zero-point energy; closed-shell steps only)

**C[SiH2]C(=C(C)C)C(O)CO**
1. C[SiH2]C(/C=C/O)=C(C)C.O; barrier 69.3 ± 0.7 kcal/mol
2. C=C(C)/C(=C/O)[SiH2]C.CO; barrier 74.6 ± 0.7 kcal/mol
3. C=C(C)/C(=C\O)[SiH2]C.CO; barrier 75.2 ± 2.1 kcal/mol


**CNC(O)(N=N)C(C)=O**
1. CN/C(O)=C(\C)O.N#N; barrier 12.1 ± 0.7 kcal/mol
2. CN/C(O)=C(/C)O.N#N; barrier 13.4 ± 0.6 kcal/mol
3. C/N=C(\N=N)C(C)=O.O; barrier 63.1 ± 0.6 kcal/mol
4. C/N=C(/N=N)C(C)=O.O; barrier 65.3 ± 0.6 kcal/mol


**C/C=C(/C)CC(=O)N(C)O**
1. C=NC(=O)C/C(C)=C\C.O; barrier 69.9 ± 0.7 kcal/mol
2. C/C=C(/C)CC=O.C=NO; barrier 84.6 ± 0.7 kcal/mol
3. C/C=C(/C)C[C]O.C=NO; barrier 98.8 ± 0.7 kcal/mol